[1,3] hydrogen shift: 6 computed examples (gas phase, electronic energies; closed-shell steps only)

(barrier; kJ/mol)
CC1C(=O)OCON1C | CC1=C(O)OCON1C | 317 ± 3
N=C(O)C(P)C#CPN | NPC#CC(P)C(N)=O | 148 ± 3
CC(F)C(=N)N(N)S | CC(F)C(=N)N([NH3+])[S-] | 112 ± 2
CC(C)/C=C/O | CC(C)CC=O | 257 ± 1
C#CCC(=O)COC | C#C/C=C(/O)COC | 269 ± 1
CC(=O)/C=C/CN(C)C | CC(O)=C=CCN(C)C | 299 ± 3